Calculated reactions (gas phase, electronic energies; relative to separate molecules; closed-shell steps only; machine-learned potential, ±0.8 kcal/mol)

Start: C=C=C1OC1N.CS/C=C\F

| product | barrier (kcal/mol) |
|---|---|
| C=C1C(=O)[C@@H](N)[C@@H](F)[C@H]1SC | 18.4 |


Start: CC#CC(O)(CN)/C(O)=C\C

| product | barrier (kcal/mol) |
|---|---|
| CC#CC(O)(CN)C(=O)CC | 63.2 |
| C=C/C(O)=C(\C#CC)CN.O | 77.2 |
| C/C=C1/O/C(=C/C)C1(O)CN | 79.4 |
| C#CC.C/C=C(/O)C(=O)CN | 81.0 |


Start: PC1=C(OCCl)P1

| product | barrier (kcal/mol) |
|---|---|
| PC1P=C1OCCl | 43.4 |
| P=C=C(P)OCCl | 44.0 |